Calculated relative energies of isomers, kcal/mol (gas phase, no zero-point energy; best shapes found; ±0.4 kcal/mol)

C[C@H]1C[C@@H](C)[NH2+]1 < C[C@H]1C[C@H](C)[NH2+]1 < C=CCC(C)[NH3+] < C=CCCC[NH3+]
0.0, 0.6, 0.7, 5.6